Easiest computed reactions found for O=C1C=C(CCl)C(=O)N1, by partner (gas phase, no zero-point energy; relative to separate molecules; from a machine-learned potential, ±4 kJ/mol)

nitrone: CN1C[C@@H]2C(=O)NC(=O)[C@]2(CCl)O1, barrier 28 kJ/mol, ΔE -142 kJ/mol
acetic acid: CC(=O)OC1(O)NC(=O)C=C1CCl, barrier 65 kJ/mol, ΔE 6 kJ/mol
dimethylborane: CB(C)NC(=O)/C(=C\C=O)CCl, barrier 67 kJ/mol, ΔE -109 kJ/mol
cyclopentadiene: O=C1NC(=O)[C@@H]([C@H]2C=CCC2)/C1=C/Cl, barrier 135 kJ/mol, ΔE -79 kJ/mol
methanethiol: CSC1C(O)=[NH+]C([O-])=C1CCl, barrier 136 kJ/mol, ΔE 79 kJ/mol
hydrogen sulfide: NC(=O)/C=C(/CCl)C(=O)S, barrier 167 kJ/mol, ΔE 19 kJ/mol